Calculated reaction path (electronic energies, gas phase; machine-learned potential, ±1.4 kJ/mol)

OCCC1C=CC=C1 → OCCC1=CC=CC1 ([1,5] hydrogen shift)

Start (Å)
C 0.954 -0.902 -0.464
C 1.194 -1.029 -1.782
C 0.013 -0.590 -2.532
C -0.936 -0.198 -1.663
C -0.433 -0.356 -0.253
C -0.497 0.954 0.542
C -0.303 0.791 2.033
O 0.999 0.278 2.285
H 1.626 -1.125 0.347
H 2.108 -1.389 -2.229
H -0.068 -0.587 -3.608
H -1.916 0.181 -1.906
H -1.043 -1.104 0.270
H -1.479 1.409 0.392
H 0.246 1.650 0.148
H -1.063 0.110 2.428
H -0.429 1.762 2.521
H 1.118 0.210 3.232

Saddle point (Å), 111 kJ/mol above the start
C 1.054 -0.674 -0.527
C 1.072 -1.247 -1.809
C -0.044 -0.786 -2.514
C -0.791 0.071 -1.705
C -0.158 0.182 -0.449
C -0.473 1.185 0.624
C -0.486 0.642 2.037
O 0.832 0.217 2.366
H 1.794 -0.719 0.253
H 1.797 -1.964 -2.156
H -0.321 -1.098 -3.509
H -1.717 0.558 -1.966
H -0.083 -1.032 0.024
H -1.460 1.605 0.417
H 0.245 2.006 0.579
H -1.186 -0.197 2.107
H -0.816 1.425 2.723
H 0.832 -0.110 3.266

Product (Å), -13 kJ/mol from the start
C 1.208 -0.549 -0.473
C 1.080 -1.293 -1.766
C -0.042 -0.898 -2.395
C -0.713 0.117 -1.583
C -0.005 0.338 -0.456
C -0.348 1.280 0.651
C -0.845 0.589 1.911
O 0.231 -0.157 2.469
H 2.131 0.039 -0.425
H 1.789 -2.028 -2.115
H -0.401 -1.259 -3.347
H -1.634 0.614 -1.854
H 1.223 -1.210 0.396
H -1.131 1.961 0.313
H 0.520 1.887 0.922
H -1.680 -0.071 1.659
H -1.195 1.340 2.624
H -0.095 -0.635 3.231

Changing bonds at start, saddle and product (Å; atoms numbered as listed): C5-H13 1.10, 1.31, 2.15; C1-H13 2.14, 1.31, 1.09